Calculated relative energies of isomers, kJ/mol (electronic energies, gas phase; best shapes found; from a machine-learned potential, ±3 kJ/mol)

OC1(C=S)CNCCO1  0
CNCCOC(=O)C=S  13
O=C(C=S)CNCCO  34
OCCNCC(O)=C=S  100
OC1(C[S-])C=[NH+]CCO1  113

CN([SiH2]O)SCCN  0
C[NH+]([SiH2][O-])SCCN  131
C/N=S(/CCN)O[SiH3]  237
CN(O[SiH3])SCCN  280
C[NH+](O[SiH2-])SCCN  501